[R]CC(O)=CC (loss of water): computed barriers for 6 substituents R (gas phase, no zero-point energy; products apart; closed-shell steps only; lowest routes found)

R = methylthio: C/C=C(\O)CSC → CC=C=CSC.O

| R | barrier (kcal/mol) | reaction energy (kcal/mol) |
|---|---|---|
| trifluoromethyl | 78.6 ± 0.6 | 30.8 ± 0.6 |
| methylthio | 81.9 ± 0.5 | 29.8 ± 0.5 |
| H | 83.8 ± 0.2 | 30.6 ± 0.2 |
| isopropyl | 84.7 ± 0.3 | 28.8 ± 0.3 |
| ethyl | 84.8 ± 0.3 | 28.4 ± 0.3 |
| trifluoromethoxy | 86.0 ± 0.7 | 32.4 ± 0.7 |